Retro-[2+2] cycloaddition: 6 computed examples (electronic energies, gas phase; products apart; closed-shell steps only)

(reaction energy, barrier; kJ/mol)
- C[C@]1(O)O[C@@H](F)S1 → CC(=O)O.FC=S: -8 ± 2, 120 ± 2
- CC[C@]1(N)CO[C@H]1C → C/C=C(\N)CC.C=O: 37 ± 2, 269 ± 2
- C[C@]1(P)CO[C@]1(C)F → C/C(F)=C(/C)P.C=O: 75 ± 2, 283 ± 2
- C=C(Cl)C(=O)C#CC1NCO1 → C=C(Cl)C(=O)C#CC=N.C=O: 5 ± 3, 170 ± 3
- O=CC1(O)OCO1 → C=O.O=CC(=O)O: -30 ± 1, 105 ± 1
- C[C@@]1(N)CO[C@]1(C)O → C/C(N)=C(\C)O.C=O: 73 ± 2, 247 ± 2